Calculated relative energies of isomers, kcal/mol (gas phase, electronic energies; best shapes found)

isomer,energy
COP(=O)(C[Si](C)(C)C)OC,0.0
C=P(OC)(OC)O[Si](C)(C)C,16.8 ± 0.8
COP(O)(=C[Si](C)(C)C)OC,35.8 ± 0.8
COC[Si](C)(C)C[PH](=O)OC,43.0 ± 0.8
COP1(O)(C[Si](C)(C)C)CO1,49.0 ± 0.8

isomer,energy
NB1CO/C(=C/O)C1,0.0
C=C1OCB(N)C1O,2.0 ± 0.6
C[C@]12OCB(N)[C@H]1O2,3.8 ± 0.6
C=C(C=O)OCBN,7.6 ± 0.6
C=C(OC)C(O)B=N,33.8 ± 0.6
C=C(OC)/C(O)=B/N,50.1 ± 0.6
C=C1[OH+]C[B-](N)=C1O,59.2 ± 0.6

isomer,energy
C=C1CC=NC1=O,0.0
O=C=C1CC=NC1,13.6 ± 0.5
[C-]#[N+]C1(C)CC1=O,50.1 ± 0.5
O=C1CC12CC=N2,58.9 ± 0.5
C=C/N=C1/CC1=O,61.5 ± 0.5
CC(=O)C1=NC=C1,62.2 ± 0.5
O=C1CC2CC1=N2,94.3 ± 2.1

isomer,energy
CC1=C(F)CNC1=S,0.0
CC1C(=S)NC=C1F,8.4 ± 0.6
C/C=C(\F)CN=C=S,16.0 ± 0.6
C=C(F)C(C)SC#N,19.1 ± 0.6

isomer,energy
CC(N)O/C=N/O,0.0
CC1NN(O)CO1,17.8 ± 0.5
CC(N)OCN=O,19.8 ± 0.5

isomer,energy
CC(F)OC1=COCC1=O,0.0
CC(F)Oc1cocc1O,6.1 ± 0.7
CC(F)O/C(C=O)=C1/CO1,36.6 ± 0.7